Computed reactions, easiest found (electronic energies, gas phase; products apart; from a machine-learned potential, ±0.4 kcal/mol)

CC[C@]1(O)OCC[C@@H]1C
→ CCC(=O)C(C)CCO: Ea = 41.8 kcal/mol, ΔE = +6.1 kcal/mol
→ CCC1=C(C)CCO1.O: Ea = 61.4 kcal/mol, ΔE = +17.1 kcal/mol  (loss of water)
→ C/C=C1\OCCC1C.O: Ea = 63.2 kcal/mol, ΔE = +17.8 kcal/mol  (loss of water)
→ CCCCOC(=O)CC: Ea = 80.0 kcal/mol, ΔE = -6.6 kcal/mol
→ CC.CC1CCOC1=O: Ea = 87.0 kcal/mol, ΔE = +0.6 kcal/mol  (loss of ethane)
→ C=CC(C)C(O)(O)CC: Ea = 87.7 kcal/mol, ΔE = +9.5 kcal/mol
→ CC/C(O)=C(/C)CCO: Ea = 88.1 kcal/mol, ΔE = +17.7 kcal/mol